Isomers by computed energy, kJ/mol (gas phase, no zero-point energy; best shapes found; machine-learned potential, ±2 kJ/mol)

CCCN(CC)N=O < CCN1CCCN1O < CCNCCCN=O < CCN1CCC[NH+]1[O-]
0, 32, 56, 94